Computed reactions, easiest found (gas phase, no zero-point energy; relative to separate molecules; products apart, ions in contact; closed-shell steps only)

COC[N+]#CCC1CN1

| product | barrier (kcal/mol) | reaction energy (kcal/mol) | kind |
|---|---|---|---|
| C=O.C[N+]#CCC1CN1 | 67.4 ± 0.7 | 3.9 ± 0.6 | loss of formaldehyde |


C/N=C\C(S)CC=S

| product | barrier (kcal/mol) | reaction energy (kcal/mol) | kind |
|---|---|---|---|
| C=CSN(C)/C=C/S | 34.4 ± 0.6 | 9.4 ± 0.6 | [3,3] sigmatropic shift |
| C/N=C\C=S.C=CS | 34.9 ± 0.6 | 22.6 ± 0.6 |  |
| C/N=C\[C@@H]1C[C@H](S)S1 | 40.1 ± 0.6 | -4.3 ± 0.6 |  |
| C/N=C\C1CCSS1 | 54.5 ± 2.1 | -20.9 ± 0.6 |  |
| C=N/C=C/CC=S.S | 55.6 ± 0.6 | 15.7 ± 0.6 | loss of hydrogen sulfide |
| C/N=C\C(S)/C=C/S | 58.6 ± 0.6 | -0.3 ± 0.6 | [1,3] hydrogen shift |


CCN(C)CC(=O)C(C)OC

| product | barrier (kcal/mol) | reaction energy (kcal/mol) | kind |
|---|---|---|---|
| C/C=N\C.C=C(O)C(C)OC | 59.9 ± 0.8 | 21.3 ± 0.8 |  |
| CCN(C)/C=C(/O)C(C)OC | 67.5 ± 0.8 | 6.3 ± 0.8 | [1,3] hydrogen shift |
| C.CCN(C)CC(=O)C(C)=O | 88.3 ± 2.1 | -3.2 ± 0.8 | loss of methane |


C=C(N)OC1=C(C)C(C)C1

| product | barrier (kcal/mol) | reaction energy (kcal/mol) | kind |
|---|---|---|---|
| C=C(N)OC(=C)/C(C)=C/C | 35.9 ± 0.7 | -6.2 ± 0.7 | ring opening |
| C#CN.C[C@@H]1CC(=O)[C@H]1C | 58.8 ± 0.7 | 24.4 ± 0.7 |  |
| CC(=N)OC1=C(C)C(C)C1 | 59.2 ± 0.7 | -10.6 ± 0.7 | [1,3] hydrogen shift |
| C=C1C(=O)CC1C.C=CN | 70.2 ± 0.7 | 8.7 ± 0.7 |  |
| C#CN.CC1=C(O)CC1C | 73.8 ± 0.7 | 37.7 ± 0.7 |  |
| C=C=C(CCC)OC(=C)N | 106.4 ± 0.7 | 13.2 ± 0.7 |  |


COC1=C(F)C(=O)B(C)CC1

| product | barrier (kcal/mol) | reaction energy (kcal/mol) | kind |
|---|---|---|---|
| C=C/C(OC)=C(/F)C(=O)BC | 34.5 ± 0.8 | 28.7 ± 0.8 |  |
| CO/C(=C\F)C/C=[B-](/C)C#[O+] | 64.5 ± 0.8 | 23.5 ± 0.8 |  |
| C[OH+]C1=CCB(C)C([O-])=C1F | 83.8 ± 0.8 | 66.9 ± 0.8 | [1,3] hydrogen shift |
| COC1=CCB(C)C(O)=C1F | 87.5 ± 0.8 | -4.2 ± 0.8 | [1,5] hydrogen shift |


C=C1OC1=S.CCSC1=NS1

| product | barrier (kcal/mol) | reaction energy (kcal/mol) | kind |
|---|---|---|---|
| C=C1SSC1=O.CCSC#N | 4.8 ± 0.8 | -77.3 ± 0.8 |  |
| C=C1OC1=S=S.CCSC#N | 8.5 ± 0.8 | -14.2 ± 0.8 |  |
| CCSC12SC(=C=O)CN1S2 | 40.6 ± 0.8 | -59.7 ± 0.8 |  |


CC1NCO1.CSN=C=C=S

| product | barrier (kcal/mol) | reaction energy (kcal/mol) | kind |
|---|---|---|---|
| CS/N=C(\[C][S-])[NH+]1COC1C | 18.0 ± 2.2 | 8.3 ± 2.1 | addition |
| CSNC#CSN1COC1C | 32.9 ± 2.1 | -12.2 ± 2.1 | addition |


CON/C(C)=C(/CCl)N(C)C

| product | barrier (kcal/mol) | reaction energy (kcal/mol) | kind |
|---|---|---|---|
| C.C/N=C(CCl)/C(C)=N/OC | 61.0 ± 0.8 | -6.3 ± 0.8 | loss of methane |
| C.CON[C]/C(=C\Cl)N(C)C | 115.8 ± 0.8 | 49.8 ± 0.8 | loss of methane |